Easiest reactions found, calculated (gas phase, no zero-point energy; reactants and products apart; closed-shell steps only)

NCC(=O)C(O)=S

| product | barrier (kcal/mol) | reaction energy (kcal/mol) |
|---|---|---|
| NCC1(O)SC1=O | 25 ± 1 | 12 ± 1 |
| NCC(=O)C(=O)S | 35 ± 1 | -2 ± 1 |
| N/C=C(/O)C(O)=S | 70 ± 1 | -2 ± 1 |

CC1NC=C1S.NSC1=NCS1

| product | barrier (kcal/mol) | reaction energy (kcal/mol) |
|---|---|---|
| C[C@H]1N[C@@H](N2CS[C@@H]2SN)C1=S | 30 ± 1 | -20 ± 1 |

CC(OO)OC(F)(F)F

| product | barrier (kcal/mol) | reaction energy (kcal/mol) |
|---|---|---|
| C/C=[O+]/[O-].OC(F)(F)F | 34 ± 1 | 44 ± 1 |
| C=COC(F)(F)F.OO | 69 ± 1 | 28 ± 1 |

C[C@H]1C[Si@H]1N.NCC1C=NC1

| product | barrier (kcal/mol) | reaction energy (kcal/mol) |
|---|---|---|
| C=CC.NC[C@H]1C=N[Si@@H](N)C1 | 55 ± 2 | -59 ± 1 |

O=C1N=C=CC=C=C1[SiH3]

| product | barrier (kcal/mol) | reaction energy (kcal/mol) |
|---|---|---|
| N#C/C=C\C1[SiH2]C1=C=O | 37 ± 1 | -28 ± 1 |
| O=C1N=C=CC=CC1=[SiH2] | 37 ± 1 | -9 ± 1 |
| OC1=C2[SiH2]C2=CC=C=N1 | 53 ± 1 | 6 ± 1 |

CCC(C)C#CCN

| product | barrier (kcal/mol) | reaction energy (kcal/mol) |
|---|---|---|
| C=C.CC=C=CCN | 61 ± 1 | 27 ± 1 |
| C#CC(C)CC.C=N | 83 ± 1 | 24 ± 1 |
| CCC(C)/C=C1\CN1 | 91 ± 2 | 10 ± 1 |

O=C(CCl)C1CO1

| product | barrier (kcal/mol) | reaction energy (kcal/mol) |
|---|---|---|
| ClCC1=COCO1 | 49 ± 1 | -5 ± 1 |
| O=CCC(=O)CCl | 56 ± 2 | -24 ± 1 |
| CC(=O)C(=O)CCl | 60 ± 2 | -26 ± 1 |
| O=C1[C@H](CO)[C@@H]1Cl | 66 ± 1 | 12 ± 1 |
| O/C(=C/Cl)C1CO1 | 67 ± 1 | 7 ± 1 |
| O/C(CCl)=C1\CO1 | 73 ± 1 | 19 ± 1 |

CB[C@]1(C)N(C)[C@@]1(C)CO

| product | barrier (kcal/mol) | reaction energy (kcal/mol) |
|---|---|---|
| C/[BH-]=C(C)\[N+](C)=C(/C)CO | 39 ± 1 | 9 ± 1 |
| C[BH-]1CC2(CO)[NH+](C)C12C | 59 ± 1 | 17 ± 1 |

CCN(N)C(=N)OC

| product | barrier (kcal/mol) | reaction energy (kcal/mol) |
|---|---|---|
| C=C.CO/C(N)=N/N | 65 ± 1 | 19 ± 1 |
| CCN(N)C#N.CO | 68 ± 1 | 23 ± 1 |
| C/C=N\C(=N)OC.N | 82 ± 1 | -8 ± 1 |
| CCNN.COC#N | 96 ± 1 | 32 ± 1 |

CO[C@H](F)O[C@@](C)(F)CCO

| product | barrier (kcal/mol) | reaction energy (kcal/mol) |
|---|---|---|
| CC(O)(F)CCO.CO[C]F | 64 ± 1 | 50 ± 1 |
| C=C[C@](C)(F)O[C@@H](F)OC.O | 70 ± 1 | 15 ± 1 |
| CC(F)(F)CCO.COC=O | 70 ± 1 | -2 ± 1 |
| C=C(F)CCO.COC(O)F | 77 ± 1 | 22 ± 1 |
| C=O.COC(F)OC(C)(C)F | 98 ± 1 | 19 ± 1 |
| C.CC(F)(CCO)OC(=O)F | 103 ± 1 | -11 ± 1 |

C=C(CC)N=S.OOC12C=C1C2

| product | barrier (kcal/mol) | reaction energy (kcal/mol) |
|---|---|---|
| C=C(CC)/N=[S+]/[C-]1C=C(OO)C1 | 1 ± 2 | -60 ± 2 |

O=C(C1CO1)[N+](=O)[O-]

| product | barrier (kcal/mol) | reaction energy (kcal/mol) |
|---|---|---|
| O=NOC(=O)C1CO1 | 27 ± 1 | -14 ± 1 |
| O=C=C1CO1.O=NO | 50 ± 1 | 39 ± 1 |
| O=NOC1COC1=O | 56 ± 1 | -25 ± 1 |
| O=C=COCON=O | 74 ± 1 | 2 ± 1 |